Calculated relative energies of isomers, kJ/mol (gas phase, electronic energies; best shapes found)

C=CC(=O)CC(O)C(=O)C=O < C=CC(=O)CC(O)C(O)=C=O < C=C[C@@]1(O)C[C@@H](O)C(=C=O)O1 < C=CC(O)(CC=O)OC=C=O
0, 65 ± 2, 76 ± 2, 117 ± 2

C#CCC/C([O-])=C\C(=O)CCC < C#CC/C=C(\[O-])CC(=O)CCC < [CH-]=C=CCC(=O)CC(=O)CCC
0, 67 ± 2, 117 ± 2

NC(=S)NO < N/C(S)=N\O < N=C(S)NO < N=C([S-])[NH2+]O < [NH3+]/C([S-])=N/O
0, 26 ± 1, 59 ± 2, 88 ± 2, 93 ± 2

C/C=C(/CC)NC#CS < C/C=C(/CC)[NH+]=C=C[S-] < CCC1=[NH+][C-]=C(S)C1C < C/C=C1/CCC([C]S)N1 < C/C=C(CC)\N=C/[C]S
0, 30 ± 3, 40 ± 3, 56 ± 3, 111 ± 3

[NH3+][SiH2]/C(P)=C(/P)[S-] < NSC(=P)C([SiH3])P < NS/C(P)=C(\[SiH3])P < N=[S+][C-](P)C([SiH3])P < NSC1=[PH2]PC1[SiH3]
0, 80 ± 2, 88 ± 2, 158 ± 2, 195 ± 2

CC12OCCC1=C(S)C(=O)O2 < C[C@@]12OCC=C1[C@H](S)C(=O)O2 < CC1(O)OCC=C1C(S)=C=O ≈ C[C@@]1(O)OC[C@H]2C(=O)C(=S)[C@H]21 < CC1(O)OCC=C1C(=S)C=O < CC(=O)/C(=C\CO)C(S)=C=O
0, 32 ± 3, 98 ± 3, 98 ± 3, 102 ± 3, 134 ± 3

N=CC(=N)N < N=CN[C]N < N[C@]12N[C@H]1N2
0, 102 ± 2, 292 ± 2

N=C/C(OCO)=C(/O)OCN < NCOC(=O)C1(O)CNOC1 < NCO/C(O)=C1\CNOCO1
0, 43 ± 3, 151 ± 3

CC(C)(C)NC(N)=S < CC(C)(C)SC(=N)N < CC(C)(C)NC(=N)S < CC(C)(C)/N=C(\N)S < CC(C)(C)[NH2+]C(=N)[S-] < CC1(C)CC(N)(S)N1 < CC(C)(C)/N=C(/[NH3+])[S-]
0, 37 ± 2, 49 ± 2, 67 ± 2, 97 ± 2, 107 ± 2, 114 ± 2

NN1C(=O)C=NC1=O < N/N=C1/N=CC(=O)O1 < N=N/C(O)=N/C=C=O < [C-]#[N+]/C(=N/N)OC=O < N/N=C1/[NH+]=C=C([O-])O1 < NN=C=NC1OC1=O
0, 31 ± 2, 166 ± 2, 171 ± 2, 186 ± 2, 239 ± 2